Computed reactions, easiest found (gas phase, electronic energies; products apart; ±0.6 kcal/mol)

C=C=C(Cl)N(C=C)OC
→ C=C1CC=[N+](OC)[C-]1Cl: barrier 27.7 kcal/mol, ΔE = -4.1 kcal/mol  (ring closure (ring of 5))
→ C=C=C(Cl)/N=C/C.C=O: barrier 29.8 kcal/mol, ΔE = -30.3 kcal/mol  (loss of formaldehyde)
→ C=C/N=C(/Cl)C=C.C=O: barrier 30.1 kcal/mol, ΔE = -43.9 kcal/mol  (loss of formaldehyde)
→ C=C=C(Cl)/N=C\C.C=O: barrier 35.9 kcal/mol, ΔE = -24.4 kcal/mol  (loss of formaldehyde)

Oc1n[nH]nc1F
→ Oc1nn[nH]c1F: barrier 52.1 kcal/mol, ΔE = +8.1 kcal/mol  ([1,5] hydrogen shift)
→ Oc1[nH]nnc1F: barrier 52.3 kcal/mol, ΔE = +7.2 kcal/mol  ([1,5] hydrogen shift)
→ O=c1[nH][nH]nc1F: barrier 59.3 kcal/mol, ΔE = +8.8 kcal/mol  ([1,3] hydrogen shift)
→ N=NC1(O)N=C1F: barrier 70.6 kcal/mol, ΔE = +50.2 kcal/mol  ([1,3] shift of a group)

CC(O)O/C(N)=C\Cl
→ CC=O.NC(=O)CCl: barrier 22.9 kcal/mol, ΔE = -13.3 kcal/mol  (loss of acetaldehyde)
→ C=CO.NC(=O)CCl: barrier 38.9 kcal/mol, ΔE = -4.1 kcal/mol
→ CC(O)OC(=N)CCl: barrier 51.1 kcal/mol, ΔE = -16.5 kcal/mol  ([1,3] hydrogen shift)
→ CC(O)O.N=C=CCl: barrier 59.3 kcal/mol, ΔE = +28.1 kcal/mol